Isomers, calculated energies in kJ/mol (gas phase, electronic energies; best shapes found; machine-learned potential, ±2 kJ/mol)

C/C(F)=N\[C@](C)(S)[C@@H](C)C#N  0
CC=C=NC(C)(F)NC(C)=S  62
CC=C=NC(C)(F)/N=C(\C)S  96

COC1SCC1=O  0
CO[C@]12CS[C@H]1O2  100
COC1(C=S)CO1  102
COC1(O)[C]SC1  221